Computed reactions and their energies (electronic energies, gas phase; relative to separate molecules; ±0.8 kcal/mol)

reaction, reaction energy (kcal/mol)
C=C(C)CPC.C=C(C)PCBr>>CPCC(C)(C)C/C(C)=P/CBr,-23
C=C(C)CPC.C=C(C)PCBr>>C=C(CCC(C)CPC)PCBr,-21
C=C(C)CPC.C=C(C)PCBr>>CP/C=C(/C)CC(C)(C)PCBr,-22